[R]CN=[N+]=[N-] ([1,4] hydrogen shift): calculated barriers for 35 substituents R (electronic energies, gas phase; closed-shell steps only; lowest routes found; ±2 kJ/mol)

R = carboxymethyl: [N-]=[N+]=NCCC(=O)O → N=N/N=C/CC(=O)O

barrier relative to R = H, reaction energy (kJ/mol)
R = dimethylamino, -67, -9
R = amino, -55, 0
R = acetamido, -46, 12
R = hydroxy, -43, 8
R = methoxy, -36, 2
R = 2-furyl, -27, 31
R = phenyl, -26, 28
R = 4-chlorophenyl, -25, 28
R = cyclopropyl, -18, 34
R = propynyl, -17, 38
R = acetoxy, -15, 45
R = dimethylphosphino, -15, 43
R = trifluoromethoxy, -14, 43
R = methyl, -14, 40
R = isopropyl, -14, 43
R = aminomethyl, -12, 44
R = fluoro, -12, 45
R = hydroxymethyl, -11, 44
R = 2-hydroxyethyl, -11, 36
R = 2-oxopropyl, -10, 47
R = carboxymethyl, -8, 49
R = propargyl, -6, 49
R = acetyl, -5, 49
R = silyl, -5, 50
R = chloromethyl, -4, 53
R = cyanomethyl, -3, 54
R = formyl, -3, 51
R = H, 0, 59
R = fluoromethyl, 0, 57
R = cyano, 0, 57
R = bromo, 1, 59
R = difluoromethyl, 9, 65
R = methylsulfinyl, 14, 72
R = trifluoromethyl, 15, 75
R = dihydroxyboryl, 19, 48
(R = H: 259 kJ/mol)